Calculated reactions, lowest barriers found (gas phase, no zero-point energy)

reactant: C[C@@H]1O[C@@]1(Br)[SiH2]N
product: C[C@@H]1O[C@@H]1[Si@H](N)Br
reaction energy: -34.8 ± 0.5 kcal/mol
barrier: 31.8 ± 0.5 kcal/mol

reactant: C[C@@H]1O[C@@]1(Br)[SiH2]N
product: CC(Br)C(=O)[SiH2]N
reaction energy: -18.1 ± 0.5 kcal/mol
barrier: 35.1 ± 0.5 kcal/mol

reactant: C[C@@H]1O[C@@]1(Br)[SiH2]N
product: C/C=C(\Br)O[SiH2]N
reaction energy: -37.0 ± 0.5 kcal/mol
barrier: 44.8 ± 0.5 kcal/mol

reactant: C[C@@H]1O[C@@]1(Br)[SiH2]N
product: CC(=O)C(Br)[SiH2]N
reaction energy: -25.7 ± 0.5 kcal/mol
barrier: 55.6 ± 2.1 kcal/mol

reactant: C[C@@H]1O[C@@]1(Br)[SiH2]N
product: C=CC(O)(Br)[SiH2]N
reaction energy: -10.1 ± 0.5 kcal/mol
barrier: 56.8 ± 0.5 kcal/mol